Calculated reaction energies (electronic energies, gas phase; relative to separate molecules; from a machine-learned potential, ±0.9 kcal/mol)

reactant: CC(C=[CH2:4])=[CH2:3].FC(F)(F)CN=[C:1]=[S:2]
product: CC1=C[CH2:4]/[C:1](=N\CC(F)(F)F)[S:2][CH2:3]1
bonds: formed C1–C4, S2–C3
reaction energy: -22 kcal/mol

reactant: C=CC(=C)[CH3:3].FC(F)(F)CN=[C:1]=[S:2]
product: C=CC(=C)[CH2:3]/[C:1](=N\CC(F)(F)F)[SH:2]
bonds: broken C3–H4; formed C1–C3, S2–H4
reaction energy: -6 kcal/mol